Lowest calculated barriers found (electronic energies, gas phase; relative to the pair in contact; products in contact; from a machine-learned potential)

Reactant: C=[NH2+].COCO
Product: COCOC[NH3+]
Reaction energy: -16.5 ± 0.4 kcal/mol
Barrier: 21.0 ± 0.4 kcal/mol

Reactant: C=[NH2+].COCO
Product: C=O.C[OH+]CN
Reaction energy: 0.8 ± 0.4 kcal/mol
Barrier: 21.6 ± 0.4 kcal/mol

Reactant: C=[NH2+].COCO
Product: COC[NH2+]CO
Reaction energy: -14.6 ± 0.4 kcal/mol
Barrier: 22.8 ± 0.4 kcal/mol

Reactant: C=[NH2+].COCO
Product: C[NH2+]COCO
Reaction energy: -25.8 ± 0.4 kcal/mol
Barrier: 25.0 ± 0.4 kcal/mol

Reactant: C=[NH2+].COCO
Product: C[OH+]COCN
Reaction energy: 8.7 ± 0.4 kcal/mol
Barrier: 27.7 ± 0.4 kcal/mol

Reactant: C=[NH2+].COCO
Product: [NH3+]CCOCO
Reaction energy: -26.5 ± 0.4 kcal/mol
Barrier: 59.0 ± 0.4 kcal/mol


Reactant: OCOC(F)(F)F.[Cl-]
Product: C=O.OC(F)(F)F.[Cl-]
Reaction energy: 0.5 ± 0.6 kcal/mol
Barrier: 19.2 ± 0.6 kcal/mol

Reactant: OCOC(F)(F)F.[Cl-]
Product: OCCl.[O-]C(F)(F)F
Reaction energy: 0.0 ± 0.6 kcal/mol
Barrier: 28.3 ± 0.6 kcal/mol

Reactant: OCOC(F)(F)F.[Cl-]
Product: FC(F)(F)Cl.[O-]CO
Reaction energy: 70.9 ± 0.6 kcal/mol
Barrier: 86.0 ± 0.6 kcal/mol

Reactant: OCOC(F)(F)F.[Cl-]
Product: C=O.F.[O-]C(F)(F)Cl
Reaction energy: 14.0 ± 0.6 kcal/mol
Barrier: 86.6 ± 0.6 kcal/mol

Reactant: OCOC(F)(F)F.[Cl-]
Product: FC(F)F.O=CO.[Cl-]
Reaction energy: -12.3 ± 0.6 kcal/mol
Barrier: 94.5 ± 0.6 kcal/mol

Reactant: OCOC(F)(F)F.[Cl-]
Product: OCOC(F)(F)Cl.[F-]
Reaction energy: 68.7 ± 0.6 kcal/mol
Barrier: 97.2 ± 0.7 kcal/mol


Reactant: C=[NH2+].OCO
Product: [NH3+]COCO
Reaction energy: -16.4 ± 0.3 kcal/mol
Barrier: 22.0 ± 0.4 kcal/mol

Reactant: C=[NH2+].OCO
Product: [NH3+]CC(O)O
Reaction energy: -29.5 ± 0.3 kcal/mol
Barrier: 62.6 ± 0.4 kcal/mol


Reactant: N#Cc1ccc(CO)cc1.[CH2-]C#N
Product: CC#N.N#Cc1ccc(C[O-])cc1
Reaction energy: -5.5 ± 0.9 kcal/mol
Barrier: 0.4 ± 0.9 kcal/mol

Reactant: N#Cc1ccc(CO)cc1.[CH2-]C#N
Product: CC#N.N#Cc1ccc([CH-]O)cc1
Reaction energy: -1.1 ± 1.0 kcal/mol
Barrier: 16.4 ± 0.9 kcal/mol

Reactant: N#Cc1ccc(CO)cc1.[CH2-]C#N
Product: CC#N.N#Cc1[c-]cc(CO)cc1
Reaction energy: 17.0 ± 0.9 kcal/mol
Barrier: 25.4 ± 0.9 kcal/mol


Reactant: CC(=O)OCO.[CH2-]C#N
Product: CC([O-])(CC#N)OCO
Reaction energy: -17.4 ± 0.6 kcal/mol
Barrier: 1.1 ± 0.6 kcal/mol

Reactant: CC(=O)OCO.[CH2-]C#N
Product: C=C([O-])OCO.CC#N
Reaction energy: -13.9 ± 0.6 kcal/mol
Barrier: 5.7 ± 0.6 kcal/mol

Reactant: CC(=O)OCO.[CH2-]C#N
Product: C=C=NCO.CC(=O)[O-]
Reaction energy: -12.4 ± 0.6 kcal/mol
Barrier: 20.2 ± 0.6 kcal/mol


Reactant: OCO.[Cl-]
Product: C=O.O.[Cl-]
Reaction energy: 12.7 ± 0.3 kcal/mol
Barrier: 48.3 ± 0.3 kcal/mol

Reactant: OCO.[Cl-]
Product: COO.[Cl-]
Reaction energy: 81.7 ± 0.3 kcal/mol
Barrier: 107.1 ± 0.4 kcal/mol